Easiest reactions found, calculated (gas phase, electronic energies; reactants and products apart)

Start: C[C@@H]1CC[C@]1(Cl)C=O

| product | reaction energy (kcal/mol) | barrier (kcal/mol) |
|---|---|---|
| C=CCC/C(Cl)=C\O | 9.1 ± 0.6 | 44.3 ± 0.6 |


Start: CN1C=C(O)O1.NC1=CC=NOC1=O

| product | reaction energy (kcal/mol) | barrier (kcal/mol) |
|---|---|---|
| CN1CC(O)(Nc2ccnoc2=O)O1 | -30.2 ± 1.0 | 33.0 ± 1.0 |
| NC1C=CN(CN2C=C(O)O2)OC1=O | 6.7 ± 1.0 | 77.6 ± 1.0 |


Start: NN1CN(O)CO1

| product | reaction energy (kcal/mol) | barrier (kcal/mol) |
|---|---|---|
| N=NCN(O)CO | -19.2 ± 0.5 | 38.5 ± 0.5 |
| C=NO.C=[N+](N)[O-] | 20.7 ± 0.5 | 38.8 ± 0.5 |
| N/N=C/N(O)CO | -29.8 ± 0.5 | 51.5 ± 2.1 |
| NN1C=NCO1.O | -29.4 ± 0.5 | 64.7 ± 0.5 |
| NN1CN=CO1.O | -34.6 ± 0.5 | 66.4 ± 0.5 |


Start: C1=NC=NCC1.C=C(S)C#CS

| product | reaction energy (kcal/mol) | barrier (kcal/mol) |
|---|---|---|
| SC1=C=C(S)C2N=CCCN2C1 | -12.8 ± 0.8 | 19.2 ± 0.8 |
| C=C(S)C(=C=S)N1C=NCCC1 | -32.8 ± 0.8 | 20.1 ± 0.9 |
| SC1=C=C(S)C2CCN=CN2C1 | -21.9 ± 0.9 | 30.7 ± 0.9 |
| C=C(S)/C(=C\S)C1N=CCC=N1 | -38.3 ± 0.8 | 32.8 ± 0.8 |